Computed reactions and their energies (electronic energies, gas phase; relative to separate molecules; products apart, ions in contact; machine-learned potential)

From C=[N+](C)[O-].COCN(C)C

| product | reaction energy (kJ/mol) | kind |
|---|---|---|
| C=NC.COC[N+](C)(C)[O-] | +56 ± 3 | substitution at oxygen |
| C=N[O-].C=[N+](C)C.COC | +147 ± 3 |  |

* * *

From COC.O=[O+][O-]

| product | reaction energy (kJ/mol) | kind |
|---|---|---|
| COCOOO | -212 ± 1 | addition |